Calculated reaction path (gas phase, electronic energies; from a machine-learned potential, ±3 kJ/mol)

CNSCC(C=S)CPBr → CNSCC1CSP(Br)C1

Reactant (Å):
C -2.16 2.86 -1.01
N -0.71 2.95 -0.97
S 0.09 2.06 0.20
C -0.25 0.32 -0.20
C 0.61 -0.55 0.72
C 2.07 -0.32 0.46
S 3.24 -0.50 1.56
C 0.27 -2.04 0.50
P 1.04 -3.14 1.77
Br 0.13 -5.06 1.07
H -2.53 1.86 -1.28
H -2.55 3.11 -0.02
H -2.54 3.58 -1.73
H -0.29 2.84 -1.88
H 0.01 0.13 -1.24
H -1.31 0.09 -0.05
H 0.40 -0.30 1.76
H 2.33 -0.06 -0.57
H -0.81 -2.17 0.62
H 0.53 -2.36 -0.51
H 2.27 -3.35 1.11

Transition state (Å), 91 kJ/mol above it:
C -1.82 2.48 -1.92
N -0.37 2.41 -1.96
S 0.42 1.90 -0.57
C -0.13 0.18 -0.31
C 0.34 -0.28 1.06
C 1.85 -0.38 1.14
S 2.47 -1.14 2.54
C -0.13 -1.71 1.38
P 1.43 -2.69 1.45
Br 0.36 -4.69 2.08
H -2.31 1.50 -1.87
H -2.12 3.06 -1.04
H -2.18 3.00 -2.81
H -0.02 1.96 -2.79
H 0.27 -0.47 -1.10
H -1.22 0.15 -0.35
H -0.02 0.43 1.81
H 2.52 0.14 0.46
H -0.65 -1.81 2.33
H -0.76 -2.13 0.60
H 1.89 -1.98 0.22

Product (Å), at -163 kJ/mol:
C -2.13 2.57 -1.27
N -0.69 2.71 -1.18
S 0.10 1.86 0.05
C -0.22 0.11 -0.32
C 0.53 -0.76 0.68
C 2.04 -0.61 0.54
S 2.89 -2.04 1.32
C 0.17 -2.23 0.50
P 1.23 -3.28 1.58
Br 0.35 -2.67 3.57
H -2.46 1.56 -1.53
H -2.57 2.84 -0.31
H -2.51 3.26 -2.02
H -0.23 2.59 -2.07
H 0.12 -0.11 -1.34
H -1.29 -0.09 -0.25
H 0.24 -0.47 1.69
H 2.41 0.29 1.01
H -0.87 -2.44 0.72
H 0.38 -2.55 -0.53
H 2.33 -0.60 -0.51

Changing bonds at start, saddle and product (Å; atoms numbered as listed): P9-H21 1.41, 1.49, 3.57; C6-H21 3.10, 1.85, 1.09; S7-P9 3.44, 2.16, 2.08


CCN1CNC1C → C/C=N\CC.C=N (retro-[2+2] cycloaddition)

Reactant (Å):
C 0.14 1.53 1.62
C 1.11 0.62 0.86
N 0.54 -0.49 0.12
C -0.42 -1.41 0.76
N -1.24 -1.44 -0.47
C -0.48 -0.24 -0.91
C 0.01 -0.22 -2.34
H 0.69 2.34 2.09
H -0.60 1.98 0.95
H -0.40 1.00 2.40
H 1.68 1.22 0.15
H 1.83 0.21 1.57
H -0.00 -2.36 1.08
H -0.99 -0.96 1.58
H -0.94 -2.22 -1.04
H -1.09 0.65 -0.71
H 0.62 -1.10 -2.53
H -0.84 -0.21 -3.02
H 0.61 0.67 -2.52

Transition state (Å), 202 kJ/mol above it:
C 0.80 1.73 1.31
C 1.46 0.60 0.51
N 0.59 -0.55 0.36
C -1.49 -1.87 0.80
N -1.12 -1.69 -0.47
C -0.51 -0.36 -0.54
C -0.14 0.02 -1.97
H 1.51 2.55 1.47
H -0.07 2.13 0.80
H 0.49 1.35 2.28
H 1.77 0.99 -0.47
H 2.36 0.28 1.02
H -1.54 -2.87 1.22
H -1.93 -1.04 1.31
H -0.49 -2.41 -0.83
H -1.29 0.32 -0.18
H 0.60 -0.67 -2.37
H -1.03 -0.00 -2.61
H 0.27 1.03 -2.00

Product (Å), at +15 kJ/mol:
C 1.98 1.84 0.72
C 1.40 0.57 0.11
N 0.12 0.27 0.73
C -1.41 -3.58 0.26
N -0.69 -2.68 -0.28
C -0.94 0.59 0.11
C -1.07 1.23 -1.24
H 2.99 2.03 0.34
H 1.36 2.70 0.48
H 2.03 1.75 1.80
H 1.34 0.67 -0.98
H 2.07 -0.27 0.32
H -1.53 -3.69 1.34
H -1.94 -4.28 -0.37
H -0.26 -2.08 0.42
H -1.87 0.34 0.62
H -0.85 0.50 -2.02
H -2.09 1.58 -1.39
H -0.40 2.07 -1.36

Bond lengths, start to saddle to product (Å; atoms in order): N3-C4 1.47, 2.51, 4.17; N5-C6 1.48, 1.47, 3.31